Ring closure (ring of 6), calculated (gas phase, electronic energies; closed-shell steps only)

(barrier, reaction energy; kcal/mol)
CC(C=[N+]=[N-])CC[N+](=O)[O-] → C[C@H]1CCN([O-])O[C@@H]1[N+]#N: 37.1 ± 2.1, +21.9 ± 2.1
CC(C=[N+]=[N-])CC[N+](=O)[O-] → C[C@H]1CCN([O-])O[C@H]1[N+]#N: 34.9 ± 2.1, +22.2 ± 2.1
C=N/C(N)=C(/CO)C(C)N → CC1[NH2+]C[N-]C(N)=C1CO: 19.8 ± 0.7, +15.3 ± 0.7
C/C=C(\C#CC=C=O)CC → CCC1=C=C=CC(=O)C1C: 55.7 ± 0.4, +23.2 ± 0.4
CCC(=C=C=C=O)C=O → CCc1c#cc(=O)oc1: 23.2 ± 0.4, +14.3 ± 0.4
C=C=C=C(C=C)N=C=C → C=C=NC1=CCCC#C1: 42.8 ± 0.7, +13.8 ± 0.6
COCO/C=C\C=[O+]\C(F)(F)F → C[O+]1COC=CC1OC(F)(F)F: 16.8 ± 0.8, +3.9 ± 0.8
O=C=C=C1CC=C1N=S → [O-]C1=C=C2CC=C2N=[S+]1: 9.3 ± 2.1, +4.4 ± 2.1
C=C=C=C(C=C)N=C=C → C=CC1=NC(=C)CC#C1: 36.2 ± 0.6, +0.9 ± 0.6